Isomers, calculated energies in kJ/mol (gas phase, no zero-point energy; best shapes found; machine-learned potential, ±2 kJ/mol)

CC/C(N)=N/C=C/N  0
CCC(=N)/N=C\CN  33
CCC(=N)N1CC1N  70
NC/C=N\C1(N)CC1  116
CC/C(N)=N/[C-]=C/[NH3+]  257

---

CC(=O)OC/C=C/c1ccncc1  0
C=CC(OC(C)=O)c1ccncc1  13
C=C[C@H]1OC(=C)O[C@H]2C=NC=C[C@H]12  232